Calculated start, saddle point and product (gas phase, no zero-point energy; from a machine-learned potential, ±3 kJ/mol)

NC[N+]1(S[O-])N=N/C1=N\N → N#N.NCN(C#[N+]N)S[O-] (retro-[2+2] cycloaddition)

Start (Å)
N -0.1 -2.1 -0.5
C 0.1 -1.0 -1.4
N -0.4 0.2 -0.7
C -0.1 0.6 0.6
N -1.5 0.6 0.9
N -1.8 0.2 -0.2
S -0.4 1.8 -1.9
O -0.5 2.9 -0.9
N 1.0 0.8 1.2
N 1.0 1.3 2.5
H 0.8 -2.7 -0.4
H -0.8 -2.7 -0.8
H 1.2 -0.8 -1.5
H -0.4 -1.1 -2.3
H 0.1 1.1 3.0
H 1.8 1.0 2.9

Saddle point (Å), 6 kJ/mol above the start
N -0.1 -2.0 -0.5
C 0.1 -1.0 -1.4
N -0.4 0.3 -0.8
C -0.1 0.6 0.6
N -1.5 0.5 1.0
N -1.9 0.2 -0.2
S -0.2 1.7 -1.9
O -0.4 2.9 -1.0
N 1.0 0.8 1.2
N 1.0 1.2 2.5
H 0.7 -2.6 -0.3
H -0.9 -2.7 -0.7
H 1.2 -0.8 -1.6
H -0.4 -1.1 -2.3
H 0.2 0.9 3.0
H 1.9 1.0 2.9

Product (Å), -276 kJ/mol from the start
N -0.5 -2.0 -0.8
C 0.4 -1.1 -1.4
N 0.3 0.3 -0.8
C 0.6 0.5 0.5
N -2.4 0.3 1.5
N -2.9 0.1 0.6
S -0.7 1.3 -1.6
O -0.8 2.6 -0.9
N 1.4 1.3 1.0
N 1.3 1.5 2.4
H -0.1 -3.0 -0.8
H -1.4 -2.0 -1.3
H 1.4 -1.4 -1.1
H 0.3 -0.9 -2.4
H 0.9 0.8 2.9
H 2.2 1.8 2.8

Changing bonds at start, saddle and product (Å; atoms numbered as listed): N3-N6 1.49, 1.64, 3.46; C4-N5 1.42, 1.41, 3.18


CC(C)=C(C)POCO → CC(=P)C(C)C.O=CO (loss of formic acid)

Start (Å)
C -1.5 1.6 1.5
C -0.2 0.9 1.0
C 0.8 0.6 2.1
C -0.1 0.6 -0.3
C -1.1 0.9 -1.4
P 1.5 -0.1 -0.9
O 1.0 -1.3 -1.8
C 0.5 -2.4 -1.1
O 1.4 -3.0 -0.2
H -2.0 0.9 2.2
H -1.2 2.4 2.1
H -2.2 1.9 0.7
H 1.1 1.6 2.5
H 1.6 0.1 1.7
H 0.3 0.1 2.8
H -2.1 0.8 -1.0
H -1.0 1.9 -1.8
H -1.0 0.2 -2.2
H 1.6 0.8 -2.0
H 0.2 -3.2 -1.9
H -0.4 -2.1 -0.6
H 2.1 -3.3 -0.7

Saddle point (Å), 196 kJ/mol above the start
C -1.6 0.4 1.1
C -0.2 0.3 0.6
C 0.7 0.1 1.8
C 0.2 1.0 -0.5
C -0.8 1.6 -1.4
P 1.8 0.4 -1.1
O 0.9 -1.4 -1.6
C 0.3 -2.0 -0.6
O 1.1 -2.7 0.3
H -1.9 -0.3 1.8
H -1.8 1.4 1.5
H -2.3 0.3 0.3
H 0.6 0.9 2.5
H 1.8 0.0 1.5
H 0.5 -0.8 2.4
H -1.4 2.3 -0.9
H -0.3 2.1 -2.3
H -1.4 0.8 -1.9
H 1.7 0.9 -2.4
H -0.6 -2.5 -0.8
H -0.2 -0.9 0.1
H 2.0 -2.5 0.1

Product (Å), -3 kJ/mol from the start
C -1.5 1.3 1.3
C -0.5 0.3 0.8
C 0.4 -0.2 1.9
C 0.3 0.8 -0.4
C -0.5 1.1 -1.6
P 2.0 1.1 -0.3
O -0.6 -2.3 -1.5
C 0.4 -2.9 -1.1
O 1.5 -2.4 -0.7
H -2.0 0.9 2.1
H -1.0 2.2 1.6
H -2.2 1.6 0.5
H 1.0 0.7 2.4
H 1.1 -0.9 1.6
H -0.2 -0.6 2.7
H -1.2 1.9 -1.4
H 0.1 1.4 -2.5
H -1.1 0.2 -1.9
H 2.1 1.6 -1.6
H 0.4 -4.0 -1.1
H -1.0 -0.6 0.4
H 1.5 -1.5 -0.7

Changing bonds at start, saddle and product (Å; atoms numbered as listed): P6-O7 1.67, 2.08, 4.42; C8-H21 1.09, 1.38, 3.13; C2-H21 3.43, 1.33, 1.10